Computed activation energies (gas phase, no zero-point energy; relative to separate molecules; closed-shell steps only; machine-learned potential)

reactant: CC1CN(O)C(F)=NN1S
product: CC1CN(O)C(F)=[NH+]N1[S-]
barrier: 152 ± 3 kJ/mol

reactant: CC1CN(O)C(F)=NN1S
product: C=CCN(O)C(F)/N=N/S
barrier: 293 ± 9 kJ/mol

---

reactant: C/C=C(\C)C/C=N/CC
product: C=C1CCN(CC)C1C
barrier: 304 ± 3 kJ/mol

---

reactant: CC(=O)[C@](F)(Cl)[C@@H](O)NN
product: C[C@]1(O)NN[C@H](O)[C@@]1(F)Cl
barrier: 148 ± 3 kJ/mol

reactant: CC(=O)[C@](F)(Cl)[C@@H](O)NN
product: CC(=O)C(F)(Cl)C=O.NN
barrier: 183 ± 3 kJ/mol

reactant: CC(=O)[C@](F)(Cl)[C@@H](O)NN
product: C/C(O)=C(\F)Cl.N/N=C/O
barrier: 183 ± 3 kJ/mol

reactant: CC(=O)[C@](F)(Cl)[C@@H](O)NN
product: CC(=O)C(F)(Cl)C(=N)O.N
barrier: 293 ± 3 kJ/mol

reactant: CC(=O)[C@](F)(Cl)[C@@H](O)NN
product: C=C(O)[C@](F)(Cl)[C@@H](O)NN
barrier: 307 ± 3 kJ/mol

---

reactant: CC1=C=NOCCC1C
product: C[C@H]1CCO[C@]1(C)C#N
barrier: 38 ± 9 kJ/mol

reactant: CC1=C=NOCCC1C
product: C=CC(C)/C(C)=C/N=O
barrier: 275 ± 3 kJ/mol

---

reactant: C=CC1=C(C)CC(O)O1
product: C=C1CC(O)O/C1=C/C
barrier: 176 ± 2 kJ/mol

reactant: C=CC1=C(C)CC(O)O1
product: C=CC(=O)C(C)CC=O
barrier: 188 ± 2 kJ/mol

reactant: C=CC1=C(C)CC(O)O1
product: C=C/C(O)=C(\C)CC=O
barrier: 189 ± 2 kJ/mol

reactant: C=CC1=C(C)CC(O)O1
product: C=Cc1occc1C.O
barrier: 273 ± 2 kJ/mol

reactant: C=CC1=C(C)CC(O)O1
product: C=CC(=O)C(C)/C=C/O
barrier: 311 ± 2 kJ/mol

reactant: C=CC1=C(C)CC(O)O1
product: C=C[C-]1[OH+]C(O)C=C1C
barrier: 343 ± 2 kJ/mol

---

reactant: FC1C=CC1=S.O=COC1CC1
product: F[C@H]1C2=C[C@@H]1O[C@@H](OC1CC1)S2
barrier: 200 ± 4 kJ/mol

reactant: FC1C=CC1=S.O=COC1CC1
product: O[C@H](OC1CC1)[C@H]1C=C(F)C1=S
barrier: 218 ± 4 kJ/mol

reactant: FC1C=CC1=S.O=COC1CC1
product: F[C@H]1C2=C[C@H]1[C@H](OC1CC1)OS2
barrier: 242 ± 4 kJ/mol

reactant: FC1C=CC1=S.O=COC1CC1
product: O=C(OC1CC1)SC1=CCC1F
barrier: 245 ± 4 kJ/mol

reactant: FC1C=CC1=S.O=COC1CC1
product: OC(OC1CC1)SC1=CC=C1F
barrier: 250 ± 4 kJ/mol

reactant: FC1C=CC1=S.O=COC1CC1
product: O=COC1([C@H]2C=C(S)[C@@H]2F)CC1
barrier: 296 ± 4 kJ/mol

---

reactant: CCC(OC)P(O)F
product: CCC(OC)P=O.F
barrier: 230 ± 2 kJ/mol

reactant: CCC(OC)P(O)F
product: C/C=C/P(O)F.CO
barrier: 276 ± 2 kJ/mol

reactant: CCC(OC)P(O)F
product: CCCOC.O=PF
barrier: 279 ± 2 kJ/mol

reactant: CCC(OC)P(O)F
product: CCC(O)P(F)OC
barrier: 298 ± 2 kJ/mol

reactant: CCC(OC)P(O)F
product: CC/C(OC)=P/F.O
barrier: 334 ± 2 kJ/mol

reactant: CCC(OC)P(O)F
product: C=O.CCCP(O)F
barrier: 344 ± 9 kJ/mol

---

reactant: CN1N=C(S)CCCC1N
product: CN1NC(=S)CCCC1N
barrier: 110 ± 3 kJ/mol

reactant: CN1N=C(S)CCCC1N
product: CN/N=C(/S)CC/C=C/N
barrier: 284 ± 3 kJ/mol

reactant: CN1N=C(S)CCCC1N
product: CN/N=C(/S)CCCC=N
barrier: 401 ± 3 kJ/mol